Lowest calculated barriers found (gas phase, electronic energies; reactants and products apart; from a machine-learned potential)

# NC1OCC1=S

| product | barrier (kJ/mol) | reaction energy (kJ/mol) |
|---|---|---|
| [NH2+]=CC1([S-])CO1 | 91 ± 2 | 86 ± 2 |
| N=CC(=S)CO | 131 ± 2 | -45 ± 2 |
| N[C@@H]1S[C@H]1C=O | 191 ± 2 | -76 ± 2 |
| S[C@@]12CO[C@@H]1N2 | 240 ± 2 | 98 ± 2 |

# C=C[SiH2]CC(CC)OC(C)=O

| product | barrier (kJ/mol) | reaction energy (kJ/mol) |
|---|---|---|
| C=C[SiH2]/C=C/CC.CC(=O)O | 193 ± 3 | 71 ± 3 |
| C=C[SiH2]C/C=C\C.CC(=O)O | 212 ± 3 | 71 ± 3 |
| C=C[Si@@H](O)C[C@H](CC)O[C]C | 385 ± 9 | 114 ± 3 |
| CC(=O)O[C@@H]1C[SiH2]CC[C@@H]1C | 396 ± 3 | -71 ± 3 |
| CC[C@@]1(OC(C)=O)C[SiH2][C@@H]1C | 409 ± 3 | 1 ± 3 |

# NC(O)C(Cl)=C=C=CS

| product | barrier (kJ/mol) | reaction energy (kJ/mol) |
|---|---|---|
| N.O=CC(Cl)=C=C=CS | 171 ± 3 | 35 ± 3 |
| NC=O.S/C=C/C#CCl | 187 ± 3 | -6 ± 3 |
| N=CO.S/C=C/C#CCl | 220 ± 3 | 39 ± 3 |
| N=CC(Cl)=C=C=CS.O | 224 ± 3 | 45 ± 3 |
| Cl.NC(O)=C=C=C=CS | 288 ± 3 | 81 ± 3 |

# CC#CCC#N.O=C=C1C2NN12

| product | barrier (kJ/mol) | reaction energy (kJ/mol) |
|---|---|---|
| C=C=C(CC#N)/C(O)=C1/C2NN12 | 103 ± 4 | -118 ± 4 |
| CC(=C=CC#N)C(=O)[C@@H]1[C@@H]2NN12 | 122 ± 4 | -202 ± 4 |